Loss of acetaldehyde: 6 computed examples (gas phase, no zero-point energy; products apart)

reaction energy, barrier in eV
C=COPO>>CC=O.O=P  1.24 ± 0.02  1.27 ± 0.02
CC(O)O[SiH2]O>>CC=O.O[SiH2]O  0.49 ± 0.02  1.49 ± 0.02
C[C@@H](O)N1CCO[C@@H]1C>>CC1NCCO1.CC=O  0.54 ± 0.03  1.74 ± 0.03
C=COC(C)(/C=C/C)[SiH2]CC>>CC=C=C(C)[SiH2]CC.CC=O  0.38 ± 0.03  2.03 ± 0.03
C=COC(C)(/C=C/C)[SiH2]CC>>C/C=C/C(C)=[SiH]/CC.CC=O  0.72 ± 0.03  2.07 ± 0.09
C=C=C(C=C=N)OCC>>CC#CC=C=N.CC=O  0.17 ± 0.03  2.19 ± 0.03